[4+2] cycloaddition, calculated reaction energy (gas phase, no zero-point energy; relative to separate molecules; ±0.8 kcal/mol)

reaction energy in kcal/mol
C=NC(=O)C=N.CSC1=C(Cl)C1>>CS[C@]12C[C@@]1(Cl)CN=C(C=N)O2  -54
C/C=N\C=O.N=N/C(Cl)=C/N>>C[C@H]1NN=C(Cl)[C@@H](N)N1C=O  -39
C#CC(=O)NS.C=C(C=O)N=N>>C=C(N=N)C1OC=C=C(NS)O1  +14
C=CN.N=C1CCC1=N>>NC1CNC2=C(CC2)N1  -20
NC(=S)/N=C\P.S=C1CN=CS1>>NC1=N[C@H](P)[C@H]2SC(=S)CN2S1  -12
C=C1PC=C1Br.CNOC(O)=S>>CNO[C@]1(O)CC2=C(Br)[C@@H](P2)S1  +21